Ring closure (ring of 5), calculated (gas phase, electronic energies; closed-shell steps only; ±0.7 kcal/mol)

barrier in kcal/mol
- N=C=C(CC(N)F)SSC=N → N=CSSC1=C([NH-])[NH2+]C(F)C1: 24.2
- C=C(C(=O)O)C(=C=O)/C=N/C → C[N+]1=CC(=C=O)/C(=C(/[O-])O)C1: 32.7
- CC1=C(SC(Cl)=C=S)N1 → CC12[NH+]=C1SC(Cl)=C2[S-]: 16.4
- CC(=O)/C=C(\[O-])Cc1ccco1 → CC(=O)[C@@H]1C(=O)C[C-]2OC=C[C@H]21: 57.2